Calculated reactions, lowest barriers found (electronic energies, gas phase; reactants and products apart)

From C1=CNOC1.C=N/C(N)=N/C
- CN1C(N)=NC[C@@H]2CON[C@@H]21: activation energy 52 ± 3 kJ/mol   ΔE = -188 ± 3 kJ/mol
- C=NC(N)(N=C)C1CCON1: activation energy 152 ± 3 kJ/mol   ΔE = -53 ± 3 kJ/mol

From NC1=C2C=[PH]12
- C#CC(N)=P: activation energy 94 ± 2 kJ/mol   ΔE = -165 ± 2 kJ/mol

From BOCC=N.FC1=NCNO1
- N=C/N=C(/F)O[BH2-]OCC=[NH2+]: activation energy 144 ± 9 kJ/mol   ΔE = -212 ± 3 kJ/mol
- C1=NCNO1.N=CCOBF: activation energy 188 ± 3 kJ/mol   ΔE = -220 ± 3 kJ/mol

From C=CCC(C)(Cl)C(C)C
- C=C/C=C(/C)C(C)C.Cl: activation energy 198 ± 3 kJ/mol   ΔE = 63 ± 3 kJ/mol
- C=C/C=C(\C)C(C)C.Cl: activation energy 202 ± 3 kJ/mol   ΔE = 62 ± 3 kJ/mol
- C=C(Cl)C(C)C.C=CC: activation energy 262 ± 3 kJ/mol   ΔE = 98 ± 3 kJ/mol
- C[C@@H]1C[C@H](C)[C@](C)(Cl)C1: activation energy 384 ± 3 kJ/mol   ΔE = -82 ± 3 kJ/mol
- C[C@@H]1C[C@H](C)[C@@](C)(Cl)C1: activation energy 387 ± 3 kJ/mol   ΔE = -63 ± 3 kJ/mol
- CC1(C)CCCC1(C)Cl: activation energy 422 ± 3 kJ/mol   ΔE = -78 ± 3 kJ/mol